Computed reactions, easiest found (electronic energies, gas phase; reactants and products apart; closed-shell steps only)

product, barrier, reaction energy (kcal/mol)

Start: C[C@@H]1P[C@@]1(O)P
CC(P)C(=O)P	38.7 ± 2.0	-11.3 ± 0.4
CC(P)C(O)=P	45.6 ± 0.4	-4.8 ± 0.4
CC1P=C1P.O	56.1 ± 0.4	15.3 ± 0.4
CC1PC1=P.O	56.9 ± 0.4	14.1 ± 0.4
C=CC(O)(P)P	59.9 ± 0.4	6.5 ± 0.4

* * *

Start: CONC1CC(C)=C1Cl
C=C(C)/C(Cl)=C/NOC	29.6 ± 0.6	-8.0 ± 0.6
C=C(C)/C(Cl)=C\NOC	39.0 ± 0.6	-4.5 ± 0.6
CC1=C(Cl)C(=N)C1.CO	59.8 ± 0.6	-24.1 ± 0.6
COC1CC(C)=C(Cl)N1	70.5 ± 0.7	-54.1 ± 0.6
CO/N=C/C/C(C)=C/Cl	72.3 ± 2.1	-16.4 ± 0.6

* * *

Start: CC#CCNP.SC1=C2CC2=CO1
C/C=C(\CNP)C12CC1=COC2=S	24.2 ± 0.9	-52.6 ± 0.9
C/C(=C\CNP)SC1=C2CC2=CO1	44.5 ± 0.9	-36.5 ± 0.9

* * *

Start: C=C1SC1N.C[Si](N)(O)C=O
C[Si@@](N)(O)[C@H]1CC(=S)[C@@H](N)O1	15.2 ± 0.8	-37.8 ± 0.8
CC(=S)[C@@H](N)N[Si@](C)(O)C=O	27.8 ± 0.8	-25.1 ± 0.8
C[Si@@](N)(C=O)OC[C@@H]1S[C@@H]1N	62.2 ± 0.8	-17.1 ± 0.8

* * *

Start: CO/C(N)=N/C(C)O
C/C=N/C(=N)OC.O	30.4 ± 0.6	17.9 ± 0.6
C/C=N\C(=N)OC.O	33.6 ± 0.6	19.7 ± 0.6
COC(=N)NC(C)O	54.9 ± 0.6	-0.5 ± 0.6
CC=O.COC(=N)N	85.8 ± 2.1	15.1 ± 0.6

* * *

Start: F/C(Cl)=C1\CCCO1
FC(Cl)C1=[O+][CH-]CC1	81.3 ± 0.6	39.8 ± 0.6